Easiest reactions found, calculated (electronic energies, gas phase; relative to separate molecules; products apart, ions in contact; closed-shell steps only; from a machine-learned potential)

C=CC=C.COCOCC#N
  C=C=CCC(=N)COCOC   activation energy 48 ± 1 kcal/mol, reaction energy +6 ± 1 kcal/mol  (addition)
  C=CCCN=C=COCOC   activation energy 50 ± 1 kcal/mol, reaction energy +14 ± 1 kcal/mol  (addition)
  C/C=C\CC(C#N)OCOC   activation energy 50 ± 2 kcal/mol, reaction energy -22 ± 1 kcal/mol  (addition)
  C=C=CC/N=C/COCOC   activation energy 59 ± 1 kcal/mol, reaction energy +13 ± 1 kcal/mol  (addition)

---

C=C/C=C\OC.COCOCCl
  CO/C=C\[C@H](C)[C@@H](OC)OCCl   activation energy 55 ± 2 kcal/mol, reaction energy -24 ± 1 kcal/mol  (addition)

---

C=CC(=C)OC.COCOCF
  C=C[C@](C)(OC)[C@H](OC)OCF   activation energy 57 ± 2 kcal/mol, reaction energy -15 ± 1 kcal/mol  (addition)
  C=C(OC)C(COC)COCF   activation energy 75 ± 1 kcal/mol, reaction energy -15 ± 1 kcal/mol
  C=C[C@](C)(OC)[C@H](F)OCOC   activation energy 90 ± 2 kcal/mol, reaction energy -16 ± 1 kcal/mol  (addition)
  C=CC(CCF)(OC)OCOC   activation energy 92 ± 1 kcal/mol, reaction energy -14 ± 1 kcal/mol

---

C=CC(=C)OC.COCOC
  C=C(OC)C(C)COCOC   activation energy 55 ± 2 kcal/mol, reaction energy -25 ± 1 kcal/mol  (addition)
  C=C(/C=C\COC)OC.CO   activation energy 99 ± 1 kcal/mol, reaction energy 0 ± 1 kcal/mol
  C=CC(=C)C(OC)OC.CO   activation energy 100 ± 1 kcal/mol, reaction energy -2 ± 1 kcal/mol

---

C=CN(C)C.COCOCCC#N
  COC[O-].C[N+](C)=CCCCC#N   activation energy 60 ± 1 kcal/mol, reaction energy +19 ± 1 kcal/mol  (substitution at carbon)
  CO[C@H](OCCC#N)[C@@H](C)N(C)C   activation energy 75 ± 1 kcal/mol, reaction energy -19 ± 1 kcal/mol  (addition)

---

C=CN(C)C.COCOCS
  COCOCCC(S)N(C)C   activation energy 61 ± 1 kcal/mol, reaction energy -23 ± 1 kcal/mol
  COCOCSCCN(C)C   activation energy 62 ± 1 kcal/mol, reaction energy -16 ± 1 kcal/mol  (addition)
  CC[C]N(C)C.OCOCS   activation energy 84 ± 1 kcal/mol, reaction energy +23 ± 1 kcal/mol

---

CC#CCOCOC.CC(=O)O
  C=C=C(COCOC)C(C)(O)O   activation energy 43 ± 1 kcal/mol, reaction energy +3 ± 1 kcal/mol  (addition)
  COCOC=C=C(C)C(C)(O)O   activation energy 45 ± 1 kcal/mol, reaction energy +5 ± 1 kcal/mol  (addition)

---

CC(=O)O.COCOCO
  C=O.CC(=O)O.COCO   activation energy 13 ± 1 kcal/mol, reaction energy +17 ± 1 kcal/mol  (loss of formaldehyde)
  COCOC(C)=O.OCO   activation energy 46 ± 1 kcal/mol, reaction energy +3 ± 1 kcal/mol
  CC(O)(O)COCOCO   activation energy 93 ± 1 kcal/mol, reaction energy +1 ± 1 kcal/mol  (addition)

---

CC(=O)O.COCOCF
  COC(OCF)C(C)=O.O   activation energy 84 ± 1 kcal/mol, reaction energy +11 ± 1 kcal/mol
  COC(OCF)C(C)(O)O   activation energy 88 ± 1 kcal/mol, reaction energy 0 ± 1 kcal/mol  (addition)

---

COCOC[Si](C)(C)C.N
  COCOC.C[Si](C)(C)N   activation energy 54 ± 1 kcal/mol, reaction energy -15 ± 1 kcal/mol

---

COCOCS.N
  COCOCN.S   activation energy 59 ± 1 kcal/mol, reaction energy +2 ± 1 kcal/mol
  COCN.OCS   activation energy 65 ± 1 kcal/mol, reaction energy +2 ± 1 kcal/mol

---

COCOCC1CC1.N
  COCOCCCCN   activation energy 88 ± 2 kcal/mol, reaction energy -18 ± 1 kcal/mol